Computed reactions, easiest found (gas phase, no zero-point energy; products apart; ±2 kJ/mol)

Start: C/C(=C/N)CC(C)O
  C[C@@H](O)C[C@@H](C)C=N   barrier 190 kJ/mol   energy change +4 kJ/mol
  C[C@H](C=N)C[C@@H](C)O   barrier 190 kJ/mol   energy change +3 kJ/mol
  C=C(C)CN.CC=O   barrier 218 kJ/mol   energy change +89 kJ/mol
  C/C=C/C(C)=C\N.O   barrier 294 kJ/mol   energy change +49 kJ/mol
  C=CC/C(C)=C\N.O   barrier 297 kJ/mol   energy change +74 kJ/mol
  C.C/C(=C/N)CC=O   barrier 370 kJ/mol   energy change +51 kJ/mol
  CC(C)=CN.CC=O   barrier 375 kJ/mol   energy change +69 kJ/mol